Calculated relative energies of isomers, kcal/mol (gas phase, no zero-point energy; best shapes found; ±0.6 kcal/mol)

C/C(=C\Cl)CC=C=O  0.0
C=C(C)C(Cl)C=C=O  0.6
C#CO[C@@]1(C)C[C@@H]1Cl  48.2

---

C=CN1N=C(C)CC1C  0.0
C=CC/C(C)=N\N=C\C  12.8
C=C[NH+]1[N-]C(C)=CC1C  43.6

---

CC(=O)C(N)C=C(C)C  0.0
C/C(=C\N)C(C)(C)C=O  1.7
CC(C)=CO/C(C)=C/N  18.6
C=C(C)[C@@H]1O[C@]1(C)CN  23.3
CC(C)[C@@H]1O[C@]1(C)[C]N  47.4

---

CNCC(C=C=N)ON  0.0
CNCC(C#CN)ON  12.3
C[NH2+]CC(C#C[NH-])ON  43.8

---

CC1=C(C)C(C#N)CN1  0.0
CC1=[NH+][CH-][C@@H](C#N)[C@H]1C  33.9
C=C=C(C)NCC=C=N  60.3

---

COCC(Br)(C=O)CC=S  0.0
O=CCOCC(Br)CC=S  1.6
C=CSO/C=C(/Br)COC  30.6

---

CC(C)(N)N1CCCS1  0.0
CC(N)CN1CCCS1  7.3
C=CCSNC(C)(C)N  10.4

---

C=C(C)C(=O)OCOC  0.0
CC1COCOCC1=O  1.2
C=C(C)C1(O)COCO1  6.8
C=C(C)C(=O)COCO  7.9

---

CC(C)CC(=N)F  0.0
CC(C)/C=C(\N)F  11.3
C[C@@H]1C[C@@H]1[C@H](N)F  16.7

---

C/C=C/C=N/N  0.0
C/C=C\C=N\N  1.4
CC1C=CN1N  25.8
CC1CC=[N+]1[NH-]  27.1